Ring closure (ring of 5), calculated barrier and reaction energy (electronic energies, gas phase; machine-learned potential)

barrier, reaction energy in kcal/mol
- C/C=N\C(=C\Cl)ON → CC1[N-]/C(=C/Cl)O[NH2+]1: 24.2 ± 0.6, 22.2 ± 0.6
- C=C[C-](C=C)O[SiH3] → [SiH3]OC1=CCC[CH-]1: 36.6 ± 0.6, 4.5 ± 0.5
- C=C(C(=S)N=S)[C@H]1C[C@@H]1Cl → [S-]C1=C([C@H]2C[C@@H]2Cl)C[S+]=N1: 18.7 ± 2.2, -6.8 ± 2.1
- O=NC(=C=S)C1=C(Br)C1 → [S+]#CC1=C2CC2(Br)O[N-]1: 30.4 ± 2.1, 24.4 ± 2.1
- C=C=C=NC1=C(Cl)CCC1 → C=C1[C]N=C2CCCC12Cl: 53.8 ± 0.8, 28.9 ± 2.1